Computed reactions, easiest found (gas phase, electronic energies; products apart; closed-shell steps only)

product, barrier, reaction energy (kJ/mol)

# CC1(CN)CCOCO1
C=C(CN)CCOCO	271 ± 3	+59 ± 3
C/C(=C\N)CCOCO	281 ± 3	+36 ± 3
C=C(C)CN.C=O.C=O	297 ± 3	+209 ± 3
C/C(=C/COCO)CN	332 ± 3	+65 ± 3

* * *

# C=C1CCC(=O)N1
C=C1CCC(O)=N1	218 ± 2	+51 ± 2
CC1=NC(=O)CC1	307 ± 2	+13 ± 2
C=C1CC=C(O)N1	331 ± 2	+115 ± 2
N=C1CCC(=O)C1	337 ± 2	+52 ± 2
CC(=N)CC=C=O	362 ± 2	+130 ± 2
C=C(N)CC=C=O	363 ± 2	+148 ± 2
C=C(CC)N=C=O	430 ± 2	+55 ± 2

* * *

# O=C1CC1c1ccc(Cl)cc1
O=C1C=C2C=CC(Cl)(C=C2)C1	288 ± 3	+160 ± 3
C=C(C=O)c1ccc(Cl)cc1	288 ± 3	-96 ± 3

* * *

# O=C1CC1c1ccco1
C=Cc1ccco1.[C-]#[O+]	122 ± 2	-90 ± 2
O=C=C/C=C1\CC=CO1	227 ± 2	-24 ± 2
C=C(C=O)c1ccco1	285 ± 2	-105 ± 2